Isomers, calculated energies in kcal/mol (gas phase, electronic energies; best shapes found; machine-learned potential, ±0.6 kcal/mol)

C[C@]1(N)S[C@@H]1CC(Br)Br  0.0
C[C@]1(N)S[C@H]1CC(Br)Br  2.0
CC(N)(S)/C=C/C(Br)Br  7.6
CC([NH3+])([S-])/C=C/C(Br)Br  29.0